Isomers by computed energy, kcal/mol (electronic energies, gas phase; best shapes found)

| isomer | energy |
|---|---|
| CC1(C)NCCCN1 | 0.0 |
| CC(C)=NCCCN | 9.6 ± 0.6 |
| C=C(C)NCCCN | 12.7 ± 0.6 |
| C=NC(C)(C)NCC | 16.2 ± 0.6 |
| CC1(C)NC[CH-]C[NH2+]1 | 68.5 ± 0.6 |

| isomer | energy |
|---|---|
| COC(=O)C(F)=C1CC1 | 0.0 |
| C=C1COC(OC)=C1F | 2.4 ± 0.6 |
| COC(=O)[C@@]1(F)[C@H]2C[C@H]21 | 10.1 ± 0.6 |
| C=C(COC)C(F)=C=O | 16.4 ± 0.6 |

| isomer | energy |
|---|---|
| N[C@H]1C(=O)CC[C@@H]1Cl | 0.0 |
| NC1=C(O)CCC1Cl | 4.6 ± 0.6 |
| N[C@H]1C(O)=CC[C@@H]1Cl | 8.3 ± 0.6 |
| N=C1[C@@H](O)CC[C@@H]1Cl | 8.9 ± 0.6 |
| N=CC(=O)CCCCl | 15.0 ± 0.6 |
| O[C@]12CC[C@H](Cl)[C@H]1N2 | 21.0 ± 0.6 |
| [NH3+]C1C(=O)CC[C-]1Cl | 59.0 ± 0.6 |

| isomer | energy |
|---|---|
| C[C@H](F)[C@]1(C)CCON1 | 0.0 |
| C=C[C@](C)(NO)[C@H](C)F | 12.1 ± 0.6 |
| CC(F)C1(C)CC[NH+]1[O-] | 26.1 ± 0.6 |

| isomer | energy |
|---|---|
| CC(=O)C(=C\N)/C=N/O | 0.0 |
| C/C(O)=C(C=N)\C=N\O | 5.9 ± 0.6 |
| C/C(O)=C(/C=N)CN=O | 25.1 ± 0.7 |
| N=C[C@]1(/C=N/O)C[C@@H]1O | 30.7 ± 0.6 |

| isomer | energy |
|---|---|
| C[Si](F)(C#CO)C=C=O | 0.0 |
| C#CO[Si](C)(F)C#CO | 16.0 ± 0.6 |
| C#COC[SiH](F)C=C=O | 39.6 ± 0.6 |
| C#COC[SiH](F)C#CO | 70.8 ± 0.6 |

| isomer | energy |
|---|---|
| C=C[C@]1(OCO)C=NN[C@@H]1O | 0.0 |
| C=C[C@]1(/C=N\N)OCO[C@@H]1O | 2.5 ± 0.8 |
| C=CC(C=O)(/C=N\N)OCO | 11.0 ± 0.8 |

| isomer | energy |
|---|---|
| CC/N=C(\O)CCOC=O | 0.0 |
| C/C=N/[C@]1(O)CCO[C@@H]1O | 10.2 ± 0.7 |
| C/C=N/C(=O)C(O)OCC | 11.5 ± 0.7 |
| C/C=N/C(O)(C=O)CCO | 14.1 ± 0.7 |
| C=CN[C@]1(O)CCO[C@@H]1O | 14.1 ± 0.7 |
| C=CC(O)(/N=C/C)C(O)O | 15.8 ± 0.7 |

| isomer | energy |
|---|---|
| C=C1NCCC(=O)N1 | 0.0 |
| CC(=N)N1CCC1=O | 8.2 ± 0.6 |
| C=C1NC(=O)N1CC | 18.4 ± 0.6 |
| C=C1NC2(O)CCN12 | 52.2 ± 0.6 |
| C=C1[N-]CCC(O)=[NH+]1 | 57.4 ± 0.6 |

| isomer | energy |
|---|---|
| CC1(C)CC=COC1 | 0.0 |
| C=CCC(C)(C)C=O | 6.6 ± 0.3 |
| CC(C)(C)/C=C\C=O | 7.3 ± 0.3 |
| CC1(C)CC[C]OC1 | 49.3 ± 0.3 |